Calculated barriers (gas phase, no zero-point energy; relative to separate molecules; closed-shell steps only)

**C=C(N)ON1C(COC)N1C**
1. C=C(N)[O-].COCC1N=[N+]1C; barrier 16.2 ± 2.1 kcal/mol  (dissociation)
2. C=C(N)ON(/C=C/OC)NC; barrier 77.5 ± 0.8 kcal/mol

---

**CSC1(Br)C[SiH2]1**
1. CS[C]C[SiH2]Br; barrier 26.6 ± 0.4 kcal/mol
2. Br.CSC1=C[SiH2]1; barrier 39.3 ± 0.4 kcal/mol  (loss of hydrogen bromide)
3. C=C(Br)[SiH2]SC; barrier 60.0 ± 0.4 kcal/mol
4. C[SiH2]CC(=S)Br; barrier 62.7 ± 0.6 kcal/mol
5. BrC1=C[SiH2]1.CS; barrier 73.4 ± 0.5 kcal/mol  (loss of methanethiol)

---

**C/C=C1\OS1.O=CC/C=C/Cl**
1. C[C@@H]([C@@H]1OS1)[C@@H](Cl)/C=C/C=O; barrier 35.5 ± 0.8 kcal/mol  (addition)

---

**CCC1(Cl)C=C1.O/N=C1\CCO1**
1. CC[C@@]1(Cl)C[C@@H]1O/N=C1\CCO1; barrier 45.5 ± 0.8 kcal/mol  (addition)
2. CC(/C(CCO)=N/O)C1(Cl)C=C1; barrier 89.4 ± 0.8 kcal/mol

---

**C=C(CCC)NN(C)C=N**
1. CCCC(=N)CN/C=N/C; barrier 37.4 ± 0.8 kcal/mol  ([3,3] sigmatropic shift)
2. CCCC(=N)CN/C=N\C; barrier 45.3 ± 0.7 kcal/mol  ([3,3] sigmatropic shift)
3. CCCC1(N/C=N/C)CN1; barrier 65.8 ± 0.7 kcal/mol

---

**N#C[C@@]1(O)C[C@@H]2C[C@@H]2O1**
1. N#CC(=O)C[C@@H]1C[C@@H]1O; barrier 44.5 ± 0.6 kcal/mol
2. O=C1C[C@@H]2C[C@@H]2O1.[C-]#[NH+]; barrier 48.2 ± 0.6 kcal/mol
3. N#CC(O)(O)CC1C=C1; barrier 84.4 ± 0.6 kcal/mol
4. C[C@@H]1C[C@@H]1OC(=O)C#N; barrier 87.3 ± 0.6 kcal/mol

---

**C[C@@H]1CC[C@]12OCO[C@H]2C**
1. C=C[C@@]1(CC)OCO[C@H]1C; barrier 80.6 ± 2.0 kcal/mol

---

**[BH3-]/[O+]=C/C=C\F**
1. BOC/C=C\F; barrier 16.1 ± 0.4 kcal/mol  ([1,3] hydrogen shift)